Computed reactions, easiest found (gas phase, electronic energies; reactants and products apart; closed-shell steps only; from a machine-learned potential)

NC1[SiH2]OCCC1=O
→ N/C=C1/CCO[SiH2]O1: reaction energy -74 ± 2 kJ/mol   barrier 146 ± 2 kJ/mol  ([1,3] shift of a group)
→ C=CC(=O)C(N)[SiH2]O: reaction energy +32 ± 2 kJ/mol   barrier 288 ± 2 kJ/mol
→ N[SiH]1CC(=O)CCO1: reaction energy -153 ± 2 kJ/mol   barrier 316 ± 2 kJ/mol
→ C=CO[SiH2]C(N)C=O: reaction energy +99 ± 2 kJ/mol   barrier 331 ± 2 kJ/mol
→ NC([SiH3])C(=O)CC=O: reaction energy +170 ± 2 kJ/mol   barrier 339 ± 2 kJ/mol
→ N[C@@H]1[SiH2]OC[C@@H]1C=O: reaction energy +57 ± 2 kJ/mol   barrier 355 ± 2 kJ/mol

* * *

CN(N)C(=O)C(C)(O)O
→ C/[N+]([NH-])=C(/O)C(C)(O)O: reaction energy +137 ± 3 kJ/mol   barrier 139 ± 3 kJ/mol  ([1,4] hydrogen shift)
→ CC(=O)C(=O)N(C)N.O: reaction energy +47 ± 3 kJ/mol   barrier 183 ± 3 kJ/mol  (loss of water)
→ C=C(O)C(=O)N(C)N.O: reaction energy +82 ± 3 kJ/mol   barrier 311 ± 3 kJ/mol  (loss of water)
→ C/N=C(/ON)C(C)(O)O: reaction energy +148 ± 3 kJ/mol   barrier 332 ± 3 kJ/mol  ([1,3] shift of a group)
→ C.CN(N)C(=O)C(=O)O: reaction energy +16 ± 3 kJ/mol   barrier 357 ± 3 kJ/mol  (loss of methane)
→ C=NN.CC(O)(O)C=O: reaction energy +137 ± 3 kJ/mol   barrier 362 ± 3 kJ/mol
→ CN(N)C(C)(O)C(=O)O: reaction energy +12 ± 3 kJ/mol   barrier 514 ± 9 kJ/mol

* * *

N#CC1=NCC(=O)C1
→ C=NC(=C)C#N.[C-]#[O+]: reaction energy +89 ± 2 kJ/mol   barrier 213 ± 2 kJ/mol  (retro-[4+1] cycloaddition)
→ N#CC1=[NH+]C=C([O-])C1: reaction energy +66 ± 3 kJ/mol   barrier 270 ± 2 kJ/mol  ([1,2] hydrogen shift)
→ N#CC1=NCC(O)=C1: reaction energy +16 ± 2 kJ/mol   barrier 304 ± 2 kJ/mol  ([1,3] hydrogen shift)
→ N#CC1=NC=C(O)C1: reaction energy +29 ± 2 kJ/mol   barrier 316 ± 2 kJ/mol  ([1,3] hydrogen shift)
→ C=N/C(C#N)=C\C=O: reaction energy +87 ± 2 kJ/mol   barrier 318 ± 9 kJ/mol
→ N=C=C1CC(=O)C=N1: reaction energy +90 ± 2 kJ/mol   barrier 426 ± 2 kJ/mol  ([1,5] hydrogen shift)

* * *

CC1=C(O)OC(O)(Cl)O1
→ Cc1oc(=O)oc1O.Cl: reaction energy -42 ± 3 kJ/mol   barrier 50 ± 3 kJ/mol  (loss of hydrogen chloride)
→ CC(OC(=O)Cl)=C(O)O: reaction energy -39 ± 3 kJ/mol   barrier 132 ± 3 kJ/mol
→ C/C(O)=C(\O)OC(=O)Cl: reaction energy -19 ± 3 kJ/mol   barrier 170 ± 3 kJ/mol
→ CC(=O)C(O)OC(=O)Cl: reaction energy -84 ± 3 kJ/mol   barrier 183 ± 3 kJ/mol

* * *

C/C=C(\CC)CC(C)(C)SC
→ C/C=C(\CC)CC(C)CSC: reaction energy -1 ± 3 kJ/mol   barrier 385 ± 3 kJ/mol

* * *

C/N=C1\N=CC1=O.CC1OC=CO1
→ C[C@@H]1O[C@H]2[C@@H]3N=C(C3=O)N(C)[C@H]2O1: reaction energy +39 ± 4 kJ/mol   barrier 105 ± 4 kJ/mol  ([4+2] cycloaddition)

* * *

CCC(/C=N/C)OC
→ C=O.CC/C=C/NC: reaction energy +60 ± 2 kJ/mol   barrier 225 ± 2 kJ/mol  (loss of formaldehyde)
→ CC/C(=C\NC)OC: reaction energy +19 ± 2 kJ/mol   barrier 294 ± 2 kJ/mol  ([1,3] hydrogen shift)
→ CCC=C=NC.CO: reaction energy +101 ± 2 kJ/mol   barrier 330 ± 2 kJ/mol  (loss of methanol)
→ C/N=C/C(C)COC: reaction energy +3 ± 2 kJ/mol   barrier 439 ± 2 kJ/mol

* * *

CC(=N/P)/C(C)=C/O
→ C/C(CO)=C(\C)N=P: reaction energy +23 ± 2 kJ/mol   barrier 129 ± 2 kJ/mol  ([1,5] hydrogen shift)
→ C[C@@H]1[C@H](O)[C@@]1(C)N=P: reaction energy +73 ± 2 kJ/mol   barrier 176 ± 9 kJ/mol
→ C/C(=C\O)[C-](C)[NH+]=P: reaction energy +38 ± 2 kJ/mol   barrier 231 ± 2 kJ/mol  ([1,2] hydrogen shift)
→ C=C(NP)/C(C)=C/O: reaction energy +3 ± 2 kJ/mol   barrier 262 ± 2 kJ/mol  ([1,3] hydrogen shift)
→ C/C(=N/P)C(C)C=O: reaction energy -21 ± 2 kJ/mol   barrier 274 ± 2 kJ/mol  ([1,3] hydrogen shift)